Calculated reaction energies (gas phase, no zero-point energy; from a machine-learned potential, ±0.5 kcal/mol)

From F/C=C1\NO1

| product | reaction energy (kcal/mol) |
|---|---|
| O=C1NC1F | -52 |
| OC1=NC1F | -48 |
| F[C@H]1[C@@H]2ON12 | +5 |